Calculated reactions (gas phase, electronic energies; ±3 kJ/mol)

product, barrier (kJ/mol)

From BCC(=C=C(N)C#C)OC
BCC#CC(=N)C#C.CO	213  (loss of methanol)
BC/C(=C\C(=N)C#C)OC	220  ([1,3] hydrogen shift)